Computed reactions and their energies (electronic energies, gas phase; relative to separate molecules; products apart, ions in contact; closed-shell steps only; from a machine-learned potential)

Start: O=NC1OCS1.c1ccccc1

| product | reaction energy (kcal/mol) | kind |
|---|---|---|
| C1=C[C@@H]2C=C[C@H]1ON2[C@H]1OCS1 | 14.6 ± 0.9 | [4+2] cycloaddition |

Start: ON[C@]1(CP)CC[C@H](Cl)C1

| product | reaction energy (kcal/mol) | kind |
|---|---|---|
| Cl.ONC1(CP)CC=CC1 | 17.0 ± 0.7 | loss of hydrogen chloride |
| Cl.ONC1(CP)C=CCC1 | 18.2 ± 0.7 | loss of hydrogen chloride |
| O[C@@]1(CP)C[C@@H](Cl)CCN1 | -35.2 ± 0.7 |  |
| C=P.ON[C@@H]1CC[C@H](Cl)C1 | 26.4 ± 0.7 |  |

Start: O=C=C=CN1NO1.S=C1C2=C(B2)ON1Cl

| product | reaction energy (kcal/mol) | kind |
|---|---|---|
| O=C=C1/C=N\NOBc2c1on(Cl)c2=S | -156.6 ± 1.1 |  |
| N=[N+](C=C=C=O)O[BH-]1C2=C1C(=S)N(Cl)O2 | -56.8 ± 1.1 |  |

Start: C[CH+]CF

| product | reaction energy (kcal/mol) | kind |
|---|---|---|
| CC[CH+]F | -5.1 ± 0.3 | [1,2] hydrogen shift |
| C=C[CH2+].F | -4.2 ± 0.3 | loss of hydrogen fluoride |
| C=C[CH+]F.[H][H] | 23.2 ± 0.3 | loss of hydrogen |

Start: C#C/C(F)=C\N.C/C(S)=C/P

| product | reaction energy (kcal/mol) | kind |
|---|---|---|
| C/C(S)=C/P.C=C=C(F)C=N | 1.4 ± 0.8 |  |
| C#C[C@H](F)[C@H](N)[C@H](P)C(C)=S | -20.8 ± 0.8 | addition |
| C#C[C@](F)(CN)[C@@H](P)C(C)=S | -20.9 ± 0.8 | addition |
| C[C@]1(S)C=C=C(F)[C@@H](N)[C@H]1P | -8.8 ± 0.8 | [4+2] cycloaddition |

Start: C1O[C@H]2O[C@H]2S1.C=CC=C=S

| product | reaction energy (kcal/mol) | kind |
|---|---|---|
| C=C/C=C(/[S-])OC1C=[S+]CO1 | -2.8 ± 2.1 |  |
| C/C=C\C(=S)[C@@H]1O[C@H]2O[C@H]2S1 | -25.8 ± 0.8 | addition |
| C/C=C\C(=S)[C@@]12O[C@@H]1OCS2 | -27.6 ± 0.8 | addition |
| S=C/C=C\C[C@@]12O[C@@H]1OCS2 | -28.6 ± 0.8 | addition |
| S=C/C=C\C[C@@]12OCS[C@@H]1O2 | -29.6 ± 0.8 | addition |

Start: C/C=N/C(=O)F.C=NC1=CC1F

| product | reaction energy (kcal/mol) | kind |
|---|---|---|
| C=[N+]1[C-]2[C@H](F)[C@H]2N(C(=O)F)[C@H]1C | -6.1 ± 0.8 | [3+2] cycloaddition |

Start: CN/C(C)=C\Cl.OC1(S)C=C1Br

| product | reaction energy (kcal/mol) | kind |
|---|---|---|
| C/N=C(/C)[C@H](Cl)[C@]1(Br)C[C@]1(O)S | -43.0 ± 0.8 | addition |

Start: C=C1C(=C=O)CN1CC

| product | reaction energy (kcal/mol) | kind |
|---|---|---|
| CCN1CC2=C1CC2=O | 32.5 ± 0.6 | ring closure (ring of 4) |
| C=C1/C(=C\[O-])C/[N+]1=C/C | 23.9 ± 0.6 | [1,5] hydrogen shift |

Start: C#Cc1cncs1

| product | reaction energy (kcal/mol) | kind |
|---|---|---|
| C#Cc1c[nH+][c-]s1 | 28.6 ± 0.5 | [1,2] hydrogen shift |
| C#CC1[C]N=CS1 | 76.5 ± 2.1 | [1,2] hydrogen shift |
| C1=C=CSC=NC=1 | 57.6 ± 0.6 | [1,3] shift of a group |
| C#CC=C=NC=S | 46.0 ± 0.5 |  |

Start: CC1=C(NN)C1

| product | reaction energy (kcal/mol) | kind |
|---|---|---|
| C=C(C)[C]NN | -3.4 ± 0.4 | ring opening |
| CC1C/C1=[NH+]/[NH-] | 5.1 ± 0.7 | [1,4] hydrogen shift |
| CC(C)=C=NN | -26.8 ± 0.4 |  |

Start: O=C(CO)[C@]1(N=S)CN[Si@@H]1F

| product | reaction energy (kcal/mol) | kind |
|---|---|---|
| O=C1CO[SiH](F)NC/C1=N/S | -57.4 ± 2.1 |  |
| O=C(C=[OH+])[C@]1(N[S-])CN[Si@@H]1F | 11.0 ± 2.1 | [1,4] hydrogen shift |